Loss of methane, calculated (electronic energies, gas phase; products apart; closed-shell steps only; machine-learned potential)

(barrier, reaction energy; kcal/mol)
- C/C=N/CNCC → C.C=NC/N=C/C: 87.6 ± 2.1, 19.1 ± 0.5
- CC(=O)NCC(C)CO → C.CC(CO)CN=C=O: 87.9 ± 0.6, 16.7 ± 0.6
- CC[C@@H](C)[C@@](C)(N)C(C)=N → C.CC[C@@H](C)[C@@](C)(N)C#N: 101.4 ± 0.7, 4.3 ± 0.7
- CCC1=C(S)OCC1S → C.C=C1C(=S)OCC1S: 63.3 ± 0.7, 9.8 ± 0.6
- CSC(C)(O)OS → C.CSC(=O)OS: 83.8 ± 0.5, -2.3 ± 0.5
- CCC([SiH3])=C=C(C)N → C.CCC([SiH3])=C=C=N: 114.8 ± 0.6, 27.0 ± 0.6